[R]CC(=O)CBr ([1,3] hydrogen shift): calculated barriers against R (gas phase, no zero-point energy; closed-shell steps only; lowest routes found; from a machine-learned potential, ±0.6 kcal/mol)

R = ethyl: CCCC(=O)CBr → CCC/C(O)=C\Br

| R | barrier relative to R = H (kcal/mol) | reaction energy (kcal/mol) |
|---|---|---|
| tert-butyl | -0.9 | 10.8 |
| H | 0.0 | 10.9 |
| ethyl | 0.3 | 11.3 |
| 2-hydroxyethyl | 2.0 | 11.2 |
| carboxymethyl | 4.5 | 10.4 |
(R = H: 65.2 kcal/mol)